Loss of hydrogen fluoride: 15 computed examples (gas phase, electronic energies; products apart; closed-shell steps only)

(barrier, reaction energy; eV)
- C/C(F)=C/C(C)Cl → C=C=CC(C)Cl.F: 3.18 ± 0.02, 1.25 ± 0.02
- CC#CS[C@@H](C)[C@@H](C)F → C=CC(C)SC#CC.F: 2.70 ± 0.03, 0.73 ± 0.03
- FC(F)CCl → F.F/C=C\Cl: 3.13 ± 0.02, 0.98 ± 0.02
- C[C@@]1(F)NC[C@@H]1S → C=C1NCC1S.F: 1.88 ± 0.02, 0.90 ± 0.02
- CC(F)NCO → C/C=N/CO.F: 2.10 ± 0.02, 0.77 ± 0.02
- C/C(=N\O[C@@H](N)P)[C@@H](O)F → C/C(C=O)=N\OC(N)P.F: 2.05 ± 0.03, 0.36 ± 0.03
- CS[SiH](C)OCF → C[SiH]1OCCS1.F: 3.54 ± 0.02, 0.01 ± 0.02
- C#CC(F)(BC)CCC → C#C/C(BC)=C/CC.F: 2.52 ± 0.03, 0.16 ± 0.03
- CC[C@@H](NC)[C@H](F)S → CC/C(=C\S)NC.F: 2.70 ± 0.02, 0.24 ± 0.02
- C=C(ON)C(C)F → C=CC(=C)ON.F: 2.57 ± 0.02, 0.52 ± 0.02
- CC1=C(P(C)F)C1 → C/P=C1C=C/1C.F: 3.48 ± 0.02, 1.65 ± 0.02
- CC[C@@H](NC)[C@H](F)S → CCC(C=S)NC.F: 2.04 ± 0.02, 0.48 ± 0.02
- CC1=C(P(C)F)C1 → C=C1C/C1=P\C.F: 2.86 ± 0.02, 1.55 ± 0.02
- O=C1C(F)CN1F → F.O=C1N=CC1F: 2.49 ± 0.02, -1.24 ± 0.02
- OO/C(CCF)=[O+]/[Al-]([Cl])([Cl])[Cl] → C=C/C(OO)=[O+]\[Al-]([Cl])([Cl])[Cl].F: 2.50 ± 0.03, 0.54 ± 0.03